Computed activation energies (gas phase, electronic energies; relative to separate molecules; closed-shell steps only; machine-learned potential)

**B[C@@H](C)[C@](C)(O)C=C**

| product | barrier (eV) |
|---|---|
| C=C[C@@]1(C)[OH+][BH2-][C@H]1C | 0.25 ± 0.02 |
| B[C@@H]1C[C@@H](C)[C@]1(C)O | 2.73 ± 0.03 |


**CC1=C(S)C1C.O/C(F)=C(/O)P**

| product | barrier (eV) |
|---|---|
| C[C@@H]1[C@H](S)[C@@]1(C)[C@@](O)(P)C(=O)F | 0.54 ± 0.04 |


**C=C1CC1(C)C.O=NC1=COC1**

| product | barrier (eV) |
|---|---|
| CC1(C)C[C@@]12C[C@@H]1OCC1=NO2 | 0.59 ± 0.04 |
| C=C1[C@@H]([C@@H]2OC/C2=N/O)C1(C)C | 1.30 ± 0.04 |
| C=C1CC1(C)CON=C1COC1 | 2.29 ± 0.04 |


**CNSCC=O.O=C=NC(=O)N=O**

| product | barrier (eV) |
|---|---|
| O=C=NC(=O)ONCNSCC=O | 1.16 ± 0.10 |
| CN(SCC=O)C(O)(N=O)N=C=O | 1.29 ± 0.04 |
| CNS[N+]1(CC=O)OC(=O)N=C1[O-] | 2.15 ± 0.10 |


**F[C@@]12CC[C@@H](CO1)N2[SiH3]**

| product | barrier (eV) |
|---|---|
| FC1=NC(CO[SiH3])CC1 | 1.73 ± 0.03 |
| OCC1CC=C(F)N1[SiH3] | 2.27 ± 0.03 |
| C1CC2COC1=N2.F[SiH3] | 2.98 ± 0.03 |
| FC1=CCC(N[SiH3])CO1 | 2.99 ± 0.03 |
| COC1(F)CCC=[N+]1[SiH2-] | 3.43 ± 0.03 |
| FC1(N[SiH3])CC=CCO1 | 3.48 ± 0.03 |
| FC1(N[SiH3])CCC=CO1 | 3.49 ± 0.03 |


**Cn1c(O)nc(=N)n1F**

| product | barrier (eV) |
|---|---|
| CN(NF)/C(O)=N\C#N | 2.46 ± 0.03 |
| CNN(F)C(=N)N=C=O | 2.47 ± 0.03 |
| C=N/C(O)=N\C(=N)NF | 2.84 ± 0.09 |
| CN(C(=N)O)N(F)C#N | 3.31 ± 0.03 |


**CC(=O)SN**

| product | barrier (eV) |
|---|---|
| C=C(O)SN | 3.05 ± 0.02 |
| C=C=O.NS | 3.21 ± 0.02 |
| CC(=S)ON | 3.36 ± 0.09 |


**CO/C(=C\O)C(C)C**

| product | barrier (eV) |
|---|---|
| COC(C=O)C(C)C | 2.84 ± 0.02 |
| CC(C)=C=CO.CO | 4.62 ± 0.09 |